Loss of hydrogen bromide, calculated (gas phase, no zero-point energy; products apart; closed-shell steps only)

reaction energy, barrier in kcal/mol
- COC1(Br)OCP1 → Br.COC1=PCO1: 8 ± 1, 15 ± 1
- CC/C(Cl)=C(/C)C(C)(O)Br → Br.CC/C(Cl)=C(/C)C(C)=O: 6 ± 1, 19 ± 1
- CCN(N)[C@@H](C[C@@H](O)Br)OC → Br.CCN(N)C(CC=O)OC: 15 ± 1, 29 ± 1
- C/C(CBr)=C(/C)N=C=S → Br.C=C(C)C(=C)N=C=S: 20 ± 1, 39 ± 1
- C[C@@H]1C[C@H](S)C[SiH2][C@@]1(C)Br → Br.CC1=C(C)[SiH2]CC(S)C1: 18 ± 1, 47 ± 1
- C=C[C@@H](Br)[C@H](C)CN → Br.C=C/C=C(/C)CN: 17 ± 1, 48 ± 1
- C=C=C(Br)/C(=N\C)C(C)(C)C → Br.C=C=C=C(N=C)C(C)(C)C: 24 ± 1, 48 ± 2
- C[C@@H]1C[C@H](S)C[SiH2][C@@]1(C)Br → Br.C=C1[SiH2]C[C@@H](S)C[C@H]1C: 21 ± 1, 48 ± 1
- CCC(Cl)(Br)CCOC → Br.CC/C(Cl)=C/COC: 19 ± 1, 49 ± 1
- C=C(C)OCCBr → Br.C=COC(=C)C: 20 ± 1, 65 ± 1